Calculated reactions, lowest barriers found (gas phase, electronic energies; products apart; from a machine-learned potential, ±3 kJ/mol)

BOC(C)(C=C)CCCl

| product | barrier (kJ/mol) | reaction energy (kJ/mol) |
|---|---|---|
| CC1(CCCl)CCBO1 | 147 | -132 |
| B=O.C/C=C(\C)CCCl | 159 | -37 |
| BO.C=C/C(C)=C\CCl | 256 | 46 |
| BOC(C)(C=C)C=C.Cl | 264 | 82 |
| BO.C=CC(=C)CCCl | 267 | 48 |